Loss of hydrogen cyanide, calculated (gas phase, electronic energies; products apart; closed-shell steps only; from a machine-learned potential, ±3 kJ/mol)

(barrier, reaction energy; kJ/mol)
- C=C1COC1NC(=O)C#N → C#N.C=C1COC1N=C=O: 272, +65
- C=NCC=C=CF → C#N.C=C/C=C\F: 165, -76
- C=NCC=C=CF → C#N.C=C/C=C/F: 163, -74
- BOC#CC1(C=N)C=CN1 → BOC=C=C1C=CN1.C#N: 152, +2
- CC(F)(C=N)CO → C#N.CC(F)CO: 450, +46
- C=NOC(=C)C(C)(C)N → C#N.CC(=O)C(C)(C)N: 103, -166
- BOC#CC1(C=N)C=CN1 → BOC#CC1=CCN1.C#N: 220, +26